Calculated relative energies of isomers, kJ/mol (gas phase, electronic energies; best shapes found; machine-learned potential, ±1.7 kJ/mol)

isomer,energy
O=C1CCOC(=O)CCO1,0
O=C1CCOC2(CCO2)O1,73
O=C1CCO/C(=C/CO)O1,93
O=C1CCO/C(=C\CO)O1,93
C=CC(=O)OC1(O)CCO1,96
OC1=CCOC2(CCO2)O1,152
O=C(O)CCOC1=CCO1,156
O=C=CCOC1(O)CCO1,190

isomer,energy
CN1C(N)C12CC2,0
CNC(N)C1=CC1,31
[CH2-]/C=C1\C(N)[NH+]1C,107